Loss of propene: 12 computed examples (electronic energies, gas phase; products apart; closed-shell steps only; ±2 kJ/mol)

(barrier, reaction energy; kJ/mol)
CCC#CP(S)C(C)C>>C=CC.CCC=C=PS  218  114
C=CCN(C)CF>>C/N=C\F.C=CC  252  45
CC(C)NC(=O)CSN>>C=CC.NSCC(N)=O  381  95
CCCN(C#N)CC>>C=CC.CCN=C=N  238  101
CC(C)ON(C)F>>C=CC.CN(O)F  271  89
CCCCOP>>C=CC.COP  387  108
CCCC(CN)C(=O)O>>C=CC.NCC=C(O)O  300  185
C=CCN(C)CF>>C/N=C/F.C=CC  226  49
C=CCN(C)CF>>C=CC.C=NCF  247  69
CCCC(C=O)OO>>C=CC.O/C=C\OO  274  145
CCCOC1C(O)=C1O>>C=CC.OC1=C(O)C1O  305  64
CC(C)NC(=O)CSN>>C=CC.N=C(O)CSN  268  143